Easiest calculated reactions found for Brc1ccc[nH]1, by partner (gas phase, electronic energies; relative to the pair in contact; products in contact; from a machine-learned potential, ±2 kJ/mol)

- methaniminium → NCC1(Br)C=CC=[NH+]1 (barrier 11 kJ/mol, reaction energy -34 kJ/mol)
- acetate → Brc1ccc[n-]1.CC(=O)O (barrier 12 kJ/mol, reaction energy 4 kJ/mol)
- methanethiolate → Brc1ccc[n-]1.CS (barrier 18 kJ/mol, reaction energy 13 kJ/mol)
- ammonium → BrC1=[NH+]C=CC1.N (barrier 57 kJ/mol, reaction energy 47 kJ/mol)
- bromide → Br.Brc1ccc[n-]1 (barrier 145 kJ/mol, reaction energy 142 kJ/mol)
- chloride → Clc1ccc[nH]1.[Br-] (barrier 216 kJ/mol, reaction energy -25 kJ/mol)